Loss of propene: 12 computed examples (electronic energies, gas phase; products apart; closed-shell steps only; from a machine-learned potential)

barrier, reaction energy in kJ/mol
C=C(C)S/N=C(/C)N → C=CC.CC(=N)N=S: 272 ± 2, +210 ± 9
CCCCC(O)=S → C=C(O)S.C=CC: 248 ± 2, +168 ± 2
CNC(C)/C(=C\N)OC(C)C → C=CC.CNC(C)C(=O)CN: 210 ± 3, +40 ± 3
CCCSC=C(O)O → C=CC.OC(O)C=S: 234 ± 2, +135 ± 2
C=CCC1(O)CCCO1 → C=CC.OC1=CCCO1: 279 ± 2, +114 ± 2
C=CCCCNO → C=CC.C=CNO: 247 ± 2, +86 ± 2
C=C(C)[C@@H](OS)[C@H](C)COC → C=CC.COC/C(C)=C/OS: 327 ± 3, +105 ± 3
CCCC1(C)C=N1 → C=CC.CC1=CN1: 290 ± 2, +230 ± 2
BCC(C)(CC=C)OC(C)C → B/C=C(/C)OC(C)C.C=CC: 239 ± 3, +47 ± 3
CCCC(=C=CN)CC → C=CC.CCC#CCN: 250 ± 3, +110 ± 3
BCC(C)(CC=C)OC(C)C → BCC(=C)OC(C)C.C=CC: 269 ± 3, +77 ± 3
CCCSC=C(O)O → C=CC.OC(O)=CS: 341 ± 2, +102 ± 2